Loss of hydrogen sulfide: 12 computed examples (electronic energies, gas phase; products apart; closed-shell steps only; from a machine-learned potential, ±0.6 kcal/mol)

(reaction energy; kcal/mol)
CC/C(CS)=C(\C)O>>C=C(CC)C(C)=O.S  8
O[C@@H](S)/C=C1\C[C@H]1Cl>>O=C/C=C1\CC1Cl.S  9
CP(F)C(N)S>>CP(F)C=N.S  19
CSCC(=O)C(O)(S)Br>>CSCC(=O)C(=O)Br.S  8
CO/C(=C(/C=O)CCl)C(O)S>>CO/C(C=O)=C(/C=O)CCl.S  14
O[C@@H](S)/C=C1\C[C@H]1Cl>>O/C=C/C1=CC1Cl.S  20
O=C(CBr)C(O)S>>O=CC(=O)CBr.S  18
CSS/C(CS)=C(/C)[SiH3]>>C=C([SiH3])C(=C)SSC.S  20
O=C(CB(O)O)C(O)S>>O=CC(=O)CB(O)O.S  18
C/C=C/NC(C)(S)/C(Cl)=C/[SiH3]>>C/C=C/N/C(C)=C(/Cl)C=[SiH2].S  31
CC(C)(S)C(N)CO>>CC(C)=C(N)CO.S  20
CO/C(CC(C)S)=C(/C)S>>C=C=C(CC(C)S)OC.S  35